Isomers, calculated energies in kcal/mol (gas phase, no zero-point energy; best shapes found)

CC(=O)CNC#N < C=C(C)ON=C=N < C=C(C)ON1C=N1
0.0, 59.6 ± 0.5, 97.5 ± 0.5

C[BH2-]OC(=[NH2+])Cc1cccs1 < C[BH2-]OC1=[NH+][C@H]2C=CS[C@@H]2C1 < C[BH2-]OC1=[NH+]C2(C=CCS2)C1 < C[BH2-][OH+]/C(N)=C/c1cccs1 < C[BH2-]OC(=[NH2+])/C=C\C=C/C=S
0.0, 21.9 ± 0.8, 28.5 ± 0.8, 30.4 ± 0.8, 34.4 ± 0.8

C/N=C(\Cl)CCC#N < N=C1CCCN=C1Cl < C=NC(Cl)CCC#N < C=NC(Cl)(C#N)CC < C=CC(=N)/C(Cl)=N\C < C=NC1(Cl)CCC1=N < C=NC1(Cl)CC=C1N
0.0, 0.3 ± 0.6, 5.9 ± 0.6, 12.9 ± 0.6, 25.3 ± 0.6, 28.3 ± 0.6, 31.1 ± 0.6

C=C(CC)C1=NNCN1C < C=C(CC)C1=[N+](C)C[N-]N1 < C=C(CC)[C-]1N=NC[NH+]1C < C=C(CC)[C-]1NNC[N+]1=C < C=C(CC)[C-]1NNC=[N+]1C
0.0, 24.5 ± 0.7, 34.5 ± 0.7, 40.1 ± 0.7, 45.3 ± 0.7

CC/N=C/Br < C=NCCBr < BrCN1CC1
0.0, 2.6 ± 0.3, 14.9 ± 0.3

Oc1cc(Cl)ccn1 < O=c1cc(Cl)cc[nH]1 < O=C1CC(Cl)=CC=N1 < O=C1N=C[C@H]2[C@H](Cl)[C@@H]12 < O=C=C1NC=CC1Cl
0.0, 0.5 ± 0.6, 23.6 ± 0.6, 36.7 ± 0.6, 48.2 ± 0.6